Calculated reactions (electronic energies, gas phase; relative to separate molecules; closed-shell steps only; machine-learned potential, ±0.7 kcal/mol)

CC1=N[C@H:1](C)[CH2:2][C@H:3](C)[O:4]1 → CC(/N=[CH:1]/C)=[O:4].C[CH:3]=[CH2:2] (retro-[4+2] cycloaddition): broken C1-C2, C3-O4; activation energy 51.1 kcal/mol

CC1=[N:1][C@H](C)C[C@H:2]([CH3:3])[O:4]1 → CC([NH:1]C(C)C[CH:2]=[CH2:3])=[O:4] (rearrangement): broken C2-O4, C3-H5; formed N1-H5; activation energy 58.9 kcal/mol

CC1=N[C@H](C)C[C@H:1]([CH3:2])[O:3]1 → C/C(=N/C(C)C[CH:1]=[CH2:2])[OH:3] (rearrangement): broken C1-O3, C2-H4; formed O3-H4; activation energy 66.2 kcal/mol

C[C@@H]1C[C@H](C)OC([CH3:1])=[N:2]1 → C[C@@H]1C[C@H](C)OC(=[CH2:1])[NH:2]1 ([1,3] hydrogen shift): broken C1-H3; formed N2-H3; activation energy 67.2 kcal/mol

CC1=[N:1][C@H](C)[CH2:2][C@H:3](C)[O:4]1 → CC([NH:1]C(C)/[CH:2]=[CH:3]/C)=[O:4] (rearrangement): broken C2-H5, C3-O4; formed N1-H5; activation energy 74.6 kcal/mol

C[C@@H]1C[C@H:2]([CH3:3])[O:4][C:1](C)=N1 → CC(C[CH:2]=[O:4])N=[C:1](C)[CH3:3] (rearrangement): broken C1-O4, C2-C3; formed C1-C3; activation energy 102.8 kcal/mol

* * *

O=C1NC(=O)[C:2](C2CCC2)=[CH:1]1.c1c[cH:4]nc[cH:3]1 → O=C1NC(=O)[C@:2]2(C3CCC3)[C@H:1]1[C@@H:3]1C=C[C@H:4]2N=C1 ([4+2] cycloaddition): formed C1-C3, C2-C4; activation energy 24.8 kcal/mol

* * *

C[P:3](C)(C)=[CH2:2].N=C=NC[OH:1] → C[P:3](C)(C)([O:1]CN=C=N)[CH3:2] (addition): broken O1-H4; formed O1-P3, H4-C2; activation energy -5.2 kcal/mol

C[P:4](C)(C)=[CH2:3].N=C=N[CH2:1][OH:2] → C[P:4](C)(C)([OH:2])[CH2:3][CH2:1]N=C=N (two become one): broken C1-O2; formed C1-C3, O2-P4; activation energy 65.9 kcal/mol

* * *

CN(C)[CH2:1]N=[C:2]=N.c1c[cH:3][cH:4][nH]1 → CN(C)/[CH:1]=N/[C:2](=N)[CH:4]1NC=C[CH2:3]1 (addition): broken C1-H5; formed C2-C4, H5-C3; activation energy 38.6 kcal/mol

* * *

N=[C:2]=[N:1]CB(O)O.N[OH:3] → N=[C:2]([NH:1]CB(O)O)[O:3]N (addition): broken O3-H4; formed N1-H4, C2-O3; activation energy 42.4 kcal/mol

N=C=N[CH2:1][B:2](O)O.N[OH:3] → N=C=N[CH3:1].N[O:3][B:2](O)O (exchange): broken C1-B2, O3-H4; formed C1-H4, B2-O3; activation energy 44.0 kcal/mol

* * *

C=C(O)/[C:1](C(C)C(C)C)=[CH:2]/[PH2:3] → C=C(O)[C@:1]1([C@@H](C)C(C)C)[CH2:2][PH:3]1 (rearrangement): broken P3-H4; formed C1-P3, C2-H4; activation energy 45.9 kcal/mol

CC(C)C(C)/[C:3](C(=[CH2:1])[OH:2])=[CH:4]\P → CC(C)[C@H](C)[C@:3]1([CH2:4]P)C(=[O:2])[CH2:1]1 (rearrangement): broken O2-H5; formed C1-C3, C4-H5; activation energy 55.7 kcal/mol

C=C([OH:1])/[C:2](C(C)C(C)C)=[CH:3]/P → C=C1[O:1][C@@:2]1([C@@H](C)C(C)C)[CH2:3]P (rearrangement): broken O1-H4; formed O1-C2, C3-H4; activation energy 67.8 kcal/mol

C=C(O)/C(=C/[PH2:1])[CH:2](C(C)C)[CH3:3] → C=C(O)/C(C=[PH:1])=[CH:2]/C(C)C.[CH4:3] (loss of methane): broken P1-H4, C2-C3; formed C3-H4; activation energy 73.9 kcal/mol